Calculated reaction energies (gas phase, no zero-point energy; products apart; closed-shell steps only; ±2 kJ/mol)

From CC1CNC=C1CO
- C=O.CC1C=CNC1: reaction energy 88 kJ/mol
- CC1=C(CO)[CH-][NH2+]C1: reaction energy 220 kJ/mol
- C=[NH+][CH-]/C(=C/C)CO: reaction energy 172 kJ/mol
- CC(C)=C(C=N)CO: reaction energy 15 kJ/mol
- C[C@@H]1CNC[C@@]12CO2: reaction energy 61 kJ/mol
- C[C@@H]1CNC[C@]12CO2: reaction energy 62 kJ/mol